Computed reactions, easiest found (electronic energies, gas phase; relative to separate molecules; products apart, ions in contact; closed-shell steps only)

**CCCC(C)(C#N)CCBr**

| product | barrier (eV) | reaction energy (eV) | kind |
|---|---|---|---|
| Br.C=CC(C)(C#N)CCC | 2.63 ± 0.03 | +0.88 ± 0.03 | loss of hydrogen bromide |
| C=CC.CC(=C=N)CCBr | 3.15 ± 0.03 | +2.17 ± 0.03 | loss of propene |
| C=CBr.CCCC(C)=C=N | 3.17 ± 0.03 | +2.31 ± 0.03 |  |
| C[C@@H]1C[C@](C)(CCBr)[C]N1 | 3.95 ± 0.03 | +1.57 ± 0.03 |  |
| C[C@@H]1C[C@](C)(CCBr)C1=N | 4.45 ± 0.03 | +0.76 ± 0.03 |  |
| CCC[C@@]1(C)C(=N)[C@@H]1CBr | 4.93 ± 0.03 | +1.58 ± 0.03 |  |

**C=C(Cl)C=C=O.O=C1OCCS1**

| product | barrier (eV) | reaction energy (eV) | kind |
|---|---|---|---|
| C/C(Cl)=C\C(=O)C1CSC(=O)O1 | 2.30 ± 0.04 | -1.23 ± 0.04 | addition |
| C=C(Cl)[C@@H](C=O)[C@H]1COC(=O)S1 | 2.50 ± 0.09 | -0.82 ± 0.04 | addition |
| O=C1/C=C(/Cl)CCCSC(=O)O1 | 2.76 ± 0.04 | -1.25 ± 0.04 |  |

**C=C=CCNF.CCN1N=C1C**

| product | barrier (eV) | reaction energy (eV) | kind |
|---|---|---|---|
| C=C=CCNC1(C)N=[N+]1CC.[F-] | 0.76 ± 0.04 | +0.20 ± 0.09 | substitution at nitrogen |
| C=CC(CNF)N1C(=C)N1CC | 1.62 ± 0.04 | -1.27 ± 0.04 | addition |

**C=C(N)C(NC)NNP**

| product | barrier (eV) | reaction energy (eV) | kind |
|---|---|---|---|
| C=C(N)C(NC)[NH2+]N[PH-] | 1.90 ± 0.03 | +1.66 ± 0.03 | [1,3] hydrogen shift |
| C=C(N)/C=N/NP.CN | 2.36 ± 0.03 | +0.23 ± 0.03 | loss of methylamine |
| CNC(NNP)C(C)=N | 2.99 ± 0.03 | -0.02 ± 0.03 | [1,3] hydrogen shift |

**C/C=C\N=C(C)C**

| product | barrier (eV) | reaction energy (eV) | kind |
|---|---|---|---|
| C=C(C)/N=C\CC | 2.01 ± 0.02 | +0.21 ± 0.02 | [1,5] hydrogen shift |
| CC1C=NC1(C)C | 2.08 ± 0.02 | +0.33 ± 0.02 | ring closure (ring of 4) |
| C=C(C)/N=C/CC | 2.78 ± 0.02 | +0.09 ± 0.02 | [1,5] hydrogen shift |
| C=C(C)N/C=C\C | 2.80 ± 0.02 | +0.18 ± 0.02 | [1,3] hydrogen shift |
| C.C[C]N=C=CC | 4.07 ± 0.02 | +2.89 ± 0.02 | loss of methane |

**CCC(=N)C#CC#CN**

| product | barrier (eV) | reaction energy (eV) | kind |
|---|---|---|---|
| C=C.N=C=C=CC#CN | 2.81 ± 0.03 | +1.77 ± 0.03 | loss of ethylene |
| CCC(=N)C=C=C=C=N | 3.25 ± 0.03 | -0.09 ± 0.03 | [1,5] hydrogen shift |

**CC(C)N=O.N=C1CC12CS2**

| product | barrier (eV) | reaction energy (eV) | kind |
|---|---|---|---|
| CC(C)=NO[C@@]1(N)C[C@@]12CS2 | 0.89 ± 0.03 | -2.03 ± 0.03 | addition |

**COC(=N)N(C)N**

| product | barrier (eV) | reaction energy (eV) | kind |
|---|---|---|---|
| CNC(=O)N(C)N | 2.51 ± 0.02 | -0.96 ± 0.02 | [1,3] shift of a group |
| CN(N)C#N.CO | 3.03 ± 0.02 | +1.02 ± 0.02 | loss of methanol |
| C=NC(=N)OC.N | 3.08 ± 0.02 | -0.20 ± 0.02 | loss of ammonia |
| COC1(N)NN1C | 3.40 ± 0.02 | +0.85 ± 0.02 |  |
| C=O.CN(N)[C]N | 3.57 ± 0.02 | +1.86 ± 0.02 | loss of formaldehyde |
| CNN.COC#N | 4.15 ± 0.02 | +1.40 ± 0.02 |  |